Partners for CC(=O)NC=C=O: lowest computed barriers found (gas phase, electronic energies; relative to separate molecules; machine-learned potential, ±0.03 eV)

| partner | products | barrier (eV) | reaction energy (eV) |
|---|---|---|---|
| methyl vinyl ether | COC(C)O/C(C)=N\C=C=O | 1.47 | -0.28 |
| vinyl alcohol | CC(=O)N/C=C(\O)CC=O | 0.34 | -1.57 |
| methanethiol | CSC(=O)CNC(C)=O | 1.08 | -1.76 |
| methylborane | CBO/C=C/NC(C)=O | 0.29 | -2.72 |
| furan | CC(=O)/N=C/C(=O)C1C=COC1 | 1.90 | -0.33 |
| hydrogen cyanide | C/C(=N/C=C=O)OC=N | 1.91 | +0.24 |